Lowest calculated barriers found (gas phase, no zero-point energy; products apart; ±0.7 kcal/mol)

Reactant: CCOC(=O)ON(C)CN
Product: C=NCN.CCOC(=O)O
Barrier: 38.2 kcal/mol
Reaction energy: -21.0 kcal/mol

Reactant: CCOC(=O)ON(C)CN
Product: C/N=C\N.CCOC(=O)O
Barrier: 39.8 kcal/mol
Reaction energy: -31.5 kcal/mol

Reactant: CCOC(=O)ON(C)CN
Product: C=N.CCOC(=O)ONC
Barrier: 60.2 kcal/mol
Reaction energy: +21.3 kcal/mol

Reactant: CCOC(=O)ON(C)CN
Product: CCOC(=O)NC[NH+](C)[O-]
Barrier: 66.6 kcal/mol
Reaction energy: +6.7 kcal/mol

Reactant: CCC1(C(N)Cl)CC1
Product: CCC1(C=N)CC1.Cl
Barrier: 22.8 kcal/mol
Reaction energy: +15.8 kcal/mol

Reactant: CCC1(C(N)Cl)CC1
Product: CC/C(=C/N)CCCl
Barrier: 53.9 kcal/mol
Reaction energy: -4.8 kcal/mol

Reactant: CCC1(C(N)Cl)CC1
Product: CCC(Cl)(C=N)CC
Barrier: 86.7 kcal/mol
Reaction energy: -7.7 kcal/mol